Calculated reactions, lowest barriers found (gas phase, electronic energies; relative to separate molecules; products apart, ions in contact; machine-learned potential)

reaction, reaction energy, barrier (eV)
Nc1ncccc1C=O>>N=c1[nH]cccc1C=O,0.71 ± 0.03,2.18 ± 0.03
O=S(=O)(Cl)CC1CC1.[CH2-][S+](C)C>>C[S+](C)C.O=S([O-])(Cl)=CC1CC1,-0.08 ± 0.04,0.64 ± 0.04
O=S(=O)(Cl)CC1CC1.[CH2-][S+](C)C>>[CH2-][S+](C)CS(=O)(O)(Cl)CC1CC1,1.88 ± 0.04,3.34 ± 0.04
O=S(=O)(Cl)CC1CC1.[CH2-][S+](C)C>>CSC.O=S(Cl)CC1CC1.[C-]#[O+].[H][H],-0.77 ± 0.04,4.62 ± 0.09
C=COC.O=C(O)CC1=CCC1>>CO[C@H](C)[C@@H]1CC=C1CC(=O)O,-1.07 ± 0.02,1.60 ± 0.02
C=COC.O=C(O)CC1=CCC1>>CO[C@H](C)[C@]1(CC(=O)O)C=CC1,-0.98 ± 0.02,1.80 ± 0.02
[BH3-]C/C=[O+]\C>>BCCOC,-0.73 ± 0.02,0.11 ± 0.02
[BH3-]C/C=[O+]\C>>BC(C)OC,-0.61 ± 0.02,0.46 ± 0.02
C#[N+][O-].CC(C)C1=CCC1>>CC(C)[C@]12CC[C@H]1C=NO2,-2.30 ± 0.03,0.51 ± 0.03
C#[N+][O-].CC(C)C1=CCC1>>CC(C)[C@]12C=NO[C@H]1CC2,-2.21 ± 0.03,0.71 ± 0.03
C#[N+][O-].CC(C)C1=CCC1>>[C-]#[N+]OC1(C(C)C)CCC1,-0.49 ± 0.03,1.44 ± 0.03
C#[N+][O-].CC(C)C1=CCC1>>CC(C)C1=CCC1.[C-]#[N+]O,0.64 ± 0.03,2.11 ± 0.03
C#[N+][O-].CC(C)C1=CCC1>>CC(C)=C1CCC1/C=N\O,-1.66 ± 0.03,2.28 ± 0.09
C=CC(C)(C=N)/N=C\C>>C=CN1[C@H](C)[C@]1(C)C=N,0.29 ± 0.03,1.95 ± 0.03
C=CC(C)(C=N)/N=C\C>>C=C/N=C(/C)C=C.C=N,0.92 ± 0.03,3.07 ± 0.03
C=CC(C)(C=N)/N=C\C>>C.C=C/N=C(\C=C)C=N,0.62 ± 0.03,3.11 ± 0.03
C=CC(C)(C=N)/N=C\C>>C[C@H]1CC=N[C@@]1(C)C=N,-1.06 ± 0.03,3.60 ± 0.03